[1,3] shift of a group, calculated (gas phase, electronic energies; closed-shell steps only; machine-learned potential)

barrier, reaction energy in kJ/mol
CC1=C(Cl)CCCN1 | CC(=N)C1(Cl)CCC1 | 324 ± 9 | 62 ± 2
C=C1CC[C@@H](O)[C@H]1ON | NOCC1=CC(O)CC1 | 199 ± 9 | 6 ± 3
CCO/C(F)=N/C(C)O | CCN(C(=O)F)C(C)O | 244 ± 3 | -98 ± 3
CCO/C(=N\O)NC | CCN(O)C(=O)NC | 281 ± 2 | -99 ± 2
CC[C@@H]1OC(=O)OC=C[C@@H]1O | CC[C@@H]1OC(=O)[C@@H](C=O)[C@@H]1O | 210 ± 2 | -58 ± 2
CCCC(=O)SC(C)=O | CCCC(=O)OC(C)=S | 76 ± 3 | 19 ± 3